Isomers, calculated energies in kcal/mol (gas phase, electronic energies; best shapes found; from a machine-learned potential)

isomer,energy
C=C(C)/N=C\C1C=CC=C1,0.0
C#CCC1C=CN=C(C)C1,8.5 ± 0.7
C#CC/C=C/C=N\C(=C)C,29.9 ± 0.7

isomer,energy
OB1C=CC(NC(F)F)O1,0.0
OB(O)/C=C\C=N\C(F)F,4.6 ± 0.7
OB(O)C=C=CNC(F)F,21.2 ± 0.7
OB1OC1/C=C\NC(F)F,41.6 ± 0.7

isomer,energy
C=C(C=O)C(C)SN,0.0
CC1SNC/C1=C/O,0.5 ± 0.6
C/C=C(/C=O)CNS,6.8 ± 0.6

isomer,energy
CS(=O)/N=C\C=C/Oc1ccccc1,0.0
[CH2-][S+]1N=CC(COc2ccccc2)O1,22.4 ± 1.0
CS1=NC2C(Oc3ccccc3)C2O1,33.7 ± 1.0
[CH2-][S+](O)/N=C\C=C/Oc1ccccc1,34.4 ± 1.0

isomer,energy
C=CCCNC(=O)C(=O)F,0.0
CCC/C=N\C(=O)C(=O)F,8.5 ± 0.7
O=C(F)C1=NCCCCO1,9.6 ± 0.7
O=CCCC/N=C/C(=O)F,14.1 ± 0.7
C=CCC/N=C(\O)C(=O)F,18.3 ± 0.7
O/C(F)=C1/N=CCCCO1,33.6 ± 0.7
O/C(F)=C1/OCCC2CN12,51.2 ± 0.7

isomer,energy
N=CC1C=CC=C1,0.0
C#C/C=C/C=C\N,26.7 ± 0.5
C#CC/C=C/C=N,30.6 ± 0.5
C=C1CC1C=C=N,43.8 ± 0.5